Easiest reactions found, calculated (gas phase, electronic energies; reactants and products apart; closed-shell steps only; from a machine-learned potential)

C=CC1CON1.COC1CCN1
  CO[C@H]1CCN1[C@@H](C)[C@@H]1CON1   barrier 199 ± 4 kJ/mol, ΔE -106 ± 4 kJ/mol
C=C=C(F)COC
  C=CC(=C)F.C=O   barrier 194 ± 2 kJ/mol, ΔE -45 ± 2 kJ/mol
  C=C(F)C(=C)OC   barrier 281 ± 2 kJ/mol, ΔE -103 ± 2 kJ/mol
  C#CC(=C)F.CO   barrier 301 ± 2 kJ/mol, ΔE 55 ± 2 kJ/mol
  COCC1=C(F)C1   barrier 307 ± 2 kJ/mol, ΔE 92 ± 2 kJ/mol
  C=C=C=COC.F   barrier 308 ± 2 kJ/mol, ΔE 49 ± 2 kJ/mol
  C.C=C=C(F)C=O   barrier 377 ± 9 kJ/mol, ΔE -8 ± 2 kJ/mol
C=C1CN=CCN1
  CC1=NCC=NC1   barrier 245 ± 2 kJ/mol, ΔE -38 ± 2 kJ/mol
  C=CN1CC(=N)C1   barrier 261 ± 9 kJ/mol, ΔE 89 ± 2 kJ/mol
  C=C1[CH-]N=CC[NH2+]1   barrier 311 ± 2 kJ/mol, ΔE 191 ± 2 kJ/mol
  C1=N[C@H]2C[C@H]2NC1   barrier 312 ± 9 kJ/mol, ΔE 57 ± 2 kJ/mol
  C1CN2CC(=N1)C2   barrier 464 ± 2 kJ/mol, ΔE 242 ± 2 kJ/mol
CNC1=C(C)[C@H](C)C[C@@H](S)O1
  CNC(=O)[C@H](C)[C@H](C)CC=S   barrier 73 ± 3 kJ/mol, ΔE -59 ± 3 kJ/mol
C=CC(=O)[C@H](C)[C@@H](C)C(=C)P
  C[C@H]1C(=O)CCCC(=P)[C@@H]1C   barrier 144 ± 3 kJ/mol, ΔE -86 ± 3 kJ/mol